[1,2] shift of a group: 11 computed examples (gas phase, electronic energies; closed-shell steps only; machine-learned potential)

(reaction energy, barrier; kJ/mol)
O=C(O)C1=CCCN1>>O=C(O)C1[C]NCC1  122 ± 2  255 ± 2
NCC1OC=C1N>>NCC1[NH2+][C-]=CO1  123 ± 2  392 ± 2
O=C1CC([N+](=O)[O-])C(=O)O1>>O=NOC1CC(=O)OC1=O  -6 ± 3  272 ± 3
CBC(C)(N)C(F)(F)CO>>C[BH-](C)C(=[NH2+])C(F)(F)CO  46 ± 3  73 ± 3
O=CCC1(Cl)CS1>>O=CC[C-]1C[S+]1Cl  162 ± 2  232 ± 2
C[n+]1[c-]cccc1>>Cc1ccccn1  -215 ± 2  273 ± 2
O=C([O-])/C=C(\C(=O)C[N+](=O)[O-])C(F)(F)F>>O=NOCC(=O)/C(=C\C(=O)[O-])C(F)(F)F  14 ± 4  286 ± 4
CC1C=CC(=O)N1C>>CC1C=C([O-])[N+](C)=C1  139 ± 2  239 ± 2
NC(=O)C(S)(Cl)Br>>N/C([O-])=C(/Br)[SH+]Cl  116 ± 2  173 ± 2
COP(C)C(O)O>>COP(C)(O)=CO  29 ± 2  303 ± 2
OC1=CCC1(O)F>>O[C][C@H]1C[C@]1(O)F  193 ± 2  276 ± 2